Isomers by computed energy, kJ/mol (gas phase, no zero-point energy; best shapes found; from a machine-learned potential, ±3 kJ/mol)

isomer,energy
C/C=C/C(=O)CN(C)C,0
CC/C=C1/CN(C)CO1,2
C=C(C)C(=O)CN(C)C,7
C=CCC(=O)CN(C)C,19
CN(C)CC(=O)C1CC1,26
C=C/C=C(\O)CN(C)C,42
CN(C)CC(O)=C1CC1,131

---

isomer,energy
C[C@@H]1OC=C1[C@H](O)/C=N/CN,0
C/C=C(/C=O)C(O)CN1CN1,37
C[C@@H]1OC=C1[C@H](O)CN1CN1,141
[CH2-]/[NH+]=N/C[C@@H](O)C1=CO[C@H]1C,169

---

isomer,energy
O=C1N[C@@H]2C[C@H]1ON2,0
NOC1CC=NC1=O,41
NOC1=C(O)N=CC1,93

---

isomer,energy
OC/N=C1\CCCC(=S)C1,0
OC/N=C1\CCC=C(S)C1,8
C=C(CC(=S)CC)/N=C/O,31
C=CC/C(CC=S)=N\CO,110

---

isomer,energy
C/C=C\S(C)(=O)=O,0
C=CC=S(C)(=O)O,168
C=S(=O)(O)/C=C\C,196
CC=C=S(C)(=O)O,223

---

isomer,energy
C[C@@H]1OC(=O)[C@@]1(F)Cl,0
CC(=O)C(F)(Cl)C=O,19
C=CO/C(O)=C(/F)Cl,143

---

isomer,energy
COC(=O)C1CCB(O)O1,0
COC(=O)/C=C/CB(O)O,2
CO/C(O)=C/C=C\B(O)O,88
COC(O)=C=CCB(O)O,205

---

isomer,energy
OCC1C=CN=N1,0
[N-]=[N+]=C/C=C/CO,54
N=NC=C=CCO,143

---

isomer,energy
O=C(S)COc1ccccc1,0
OC(=S)COc1ccccc1,14
O/C(S)=C/Oc1ccccc1,78
S=C1COC2(C=CC=CC2)O1,97
S[C@@]12COC3=C[C@@H](C=C[C@@H]31)O2,281

---

isomer,energy
COP(=O)(OC)O/C=C/CF,0
COP(=O)(OC)O[C@@H]1C[C@H]1F,43
COP1(O)(O/C=C/CF)CO1,201
CO[P+](O)(OC)O/C=C/[CH-]F,309